Calculated reactions, lowest barriers found (gas phase, electronic energies; reactants and products apart; from a machine-learned potential)

C#CC(N)(BC[SiH3])OC
* C#CC(=[NH2+])[BH2-]C[SiH2]OC, barrier 12.6 ± 0.7 kcal/mol; ΔE = -29.9 ± 0.6 kcal/mol
* C#C/C(=[NH+]/[BH2-]C[SiH3])OC, barrier 49.2 ± 0.6 kcal/mol; ΔE = -3.8 ± 0.6 kcal/mol


CC(C)C/N=N/C=N
* C=CC.C=NNC=N, barrier 51.7 ± 0.6 kcal/mol; ΔE = +21.0 ± 0.6 kcal/mol  (loss of propene)
* CC(C)/C=N/N=C\N, barrier 55.9 ± 0.7 kcal/mol; ΔE = -15.0 ± 0.6 kcal/mol  ([1,5] hydrogen shift)
* CC(C)/C=N/NC=N, barrier 65.8 ± 0.6 kcal/mol; ΔE = -7.5 ± 0.6 kcal/mol  ([1,3] hydrogen shift)


C=C(F)[C@H]1CC[C@]2(C)O[C@]12O
* C=C(F)[C@H]1CC[C@](C)(O)C1=O, barrier 38.2 ± 0.8 kcal/mol; ΔE = -15.9 ± 0.8 kcal/mol
* CC1(C(=O)O)CCC=C(F)C1, barrier 50.5 ± 0.8 kcal/mol; ΔE = -38.4 ± 0.8 kcal/mol
* C=C(F)C1CC=C(C)C1(O)O, barrier 60.0 ± 0.8 kcal/mol; ΔE = -10.2 ± 0.8 kcal/mol
* C#C[C@H]1CC[C@]2(C)O[C@]12O.F, barrier 70.4 ± 0.8 kcal/mol; ΔE = +28.0 ± 0.8 kcal/mol  (loss of hydrogen fluoride)
* C=C=C1CC[C@]2(C)O[C@]12O.F, barrier 75.2 ± 0.8 kcal/mol; ΔE = +25.6 ± 0.8 kcal/mol  (loss of hydrogen fluoride)
* C=C(F)[C@H]1CC[C@H](C)OC1=O, barrier 77.6 ± 0.8 kcal/mol; ΔE = -21.3 ± 0.8 kcal/mol
* C=C(F)CCCC1(C)OC1=O, barrier 83.7 ± 0.8 kcal/mol; ΔE = +6.4 ± 0.8 kcal/mol


CN1CC=NC1=S
* C[N+]1=CCN=C1[S-], barrier 40.2 ± 0.5 kcal/mol; ΔE = +18.4 ± 0.5 kcal/mol  ([1,2] hydrogen shift)
* CSC1=NCC=N1, barrier 70.3 ± 0.5 kcal/mol; ΔE = +1.6 ± 0.5 kcal/mol  ([1,3] shift of a group)
* Cn1ccnc1S, barrier 71.3 ± 0.5 kcal/mol; ΔE = -6.5 ± 0.5 kcal/mol  ([1,5] hydrogen shift)
* C=[N+]1CCN=C1[S-], barrier 76.8 ± 0.5 kcal/mol; ΔE = +25.8 ± 0.5 kcal/mol  ([1,4] hydrogen shift)


FC1=C2CN2N=C1.O=C1C=CSC1
* [O-]C1=C[C@H]([C@]23C[N+]2=NC=C3F)SC1, barrier 18.8 ± 2.2 kcal/mol; ΔE = +6.3 ± 2.4 kcal/mol  (addition)
* F[C@H]1C=NN2C[C@@]12OC1=C=CSC1, barrier 43.6 ± 1.0 kcal/mol; ΔE = +20.1 ± 0.9 kcal/mol  (addition)


N=CN[SiH2]C(F)CN
* N=CN[SiH](F)CCN, barrier 48.1 ± 0.6 kcal/mol; ΔE = -57.6 ± 0.6 kcal/mol
* C=CF.N=CN[SiH2]N, barrier 52.8 ± 0.6 kcal/mol; ΔE = -2.0 ± 0.6 kcal/mol
* N=CNCC(F)[SiH2]N, barrier 63.9 ± 0.6 kcal/mol; ΔE = -2.0 ± 0.6 kcal/mol
* C#N.NCC(F)[SiH2]N, barrier 74.7 ± 0.6 kcal/mol; ΔE = +17.0 ± 0.6 kcal/mol  (loss of hydrogen cyanide)


CCC1C=CC1=O
* CC/C=C/C=C=O, barrier 28.2 ± 0.3 kcal/mol; ΔE = -3.2 ± 0.3 kcal/mol  (ring opening)
* C=C.O=C1C=CC1, barrier 61.7 ± 0.3 kcal/mol; ΔE = +27.6 ± 0.3 kcal/mol  (loss of ethylene)
* C/C=C/CC=C=O, barrier 73.7 ± 0.5 kcal/mol; ΔE = +0.1 ± 0.3 kcal/mol
* O[C@]12C=C[C@H]1CC2, barrier 82.4 ± 2.0 kcal/mol; ΔE = +22.4 ± 0.3 kcal/mol


C=C=C(O)CP.FC1=CC1Cl
* C=C(C(=O)CP)[C@]1(F)C[C@H]1Cl, barrier 11.6 ± 0.8 kcal/mol; ΔE = -75.8 ± 0.8 kcal/mol  (addition)
* C=C(C(=O)CP)[C@H]1[C@H](F)[C@H]1Cl, barrier 15.0 ± 0.9 kcal/mol; ΔE = -74.4 ± 0.8 kcal/mol  (addition)
* C=C=C(CP)O[C@H]1[C@H](F)[C@@H]1Cl, barrier 49.0 ± 0.8 kcal/mol; ΔE = -36.5 ± 0.8 kcal/mol  (addition)


CN1NNC1=S.CSC1=NC1C
* CN1NN=C1S.CSC1=NC1C, barrier 19.9 ± 0.9 kcal/mol; ΔE = +9.4 ± 0.9 kcal/mol  (hydrogen shift, carried by another molecule)


COC1(C)OCOC1=O
* C=O.COC1(C)OC1=O, barrier 48.0 ± 0.4 kcal/mol; ΔE = +44.9 ± 0.4 kcal/mol  (loss of formaldehyde)
* C=C1OCOC1=O.CO, barrier 66.3 ± 0.4 kcal/mol; ΔE = +21.4 ± 0.4 kcal/mol  (loss of methanol)
* C=O.CC1=C(O)OCO1, barrier 69.5 ± 0.4 kcal/mol; ΔE = +44.2 ± 0.4 kcal/mol  (loss of formaldehyde)
* COC(C)(C=O)OC=O, barrier 75.0 ± 0.4 kcal/mol; ΔE = +9.3 ± 0.4 kcal/mol


C/C(CC(C)O)=N/C#CF
* C/C(=C/C(C)O)N=C=CF, barrier 45.9 ± 0.7 kcal/mol; ΔE = -15.7 ± 0.7 kcal/mol  ([1,5] hydrogen shift)


OC1=CCOC1=C=S
* C=C/C(O)=C(\[O-])C#[S+], barrier 37.5 ± 0.6 kcal/mol; ΔE = +21.0 ± 2.1 kcal/mol  (ring opening)
* O=C=CCOC#CS, barrier 51.9 ± 0.6 kcal/mol; ΔE = +27.4 ± 0.6 kcal/mol
* Oc1ccoc1C=S, barrier 60.6 ± 0.6 kcal/mol; ΔE = -36.2 ± 0.6 kcal/mol  ([1,5] hydrogen shift)